Easiest calculated reactions found for O=C=NCc1ccc(Cl)cc1, by partner (gas phase, no zero-point energy; relative to separate molecules; ±4 kJ/mol)

| partner | products | barrier (kJ/mol) | reaction energy (kJ/mol) |
|---|---|---|---|
| ozone | O=C=NC[C@]12C=CC(Cl)=C[C@H]1OOO2 | 54 | -105 |
| diazomethane | O=C=NCC1=CC=C(Cl)[C@H]2N=NC[C@@H]12 | 100 | -20 |
| hydrogen fluoride | O=C(F)NCc1ccc(Cl)cc1 | 125 | -76 |
| furan | O=C=NCC1=CC=C(Cl)[C@H]2[C@@H]1[C@@H]1C=C[C@H]2O1 | 151 | 72 |
| hydrogen bromide | O=C=NCC1=CC=C(Cl)CC1Br | 177 | 40 |
| hydrogen cyanide | O=C=NC[C@@]12C=C[C@@](Cl)(C=C1)C=N2 | 181 | 87 |
| 1-methoxybutadiene | COC1C=CCO/C1=N/Cc1ccc(Cl)cc1 | 191 | 4 |
| phosphine | O=CN(P)Cc1ccc(Cl)cc1 | 226 | -82 |